Computed reactions, easiest found (gas phase, electronic energies; reactants and products apart; from a machine-learned potential)

**C=CC1=CB1.CC1=C(S)ON1S**

| product | barrier (kJ/mol) | reaction energy (kJ/mol) | kind |
|---|---|---|---|
| C=C[C@@]12CBSC(=O)[C@]1(C)N2S | 94 ± 4 | -464 ± 4 |  |

**C#CN(C)N(C)C=C**

| product | barrier (kJ/mol) | reaction energy (kJ/mol) | kind |
|---|---|---|---|
| CN=C=CC/C=N/C | 87 ± 3 | -180 ± 3 | [3,3] sigmatropic shift |
| CN=C=CC/C=N\C | 100 ± 3 | -167 ± 3 | [3,3] sigmatropic shift |
| C=C=NC.C=CN=C | 150 ± 2 | -79 ± 2 |  |
| C=C=NC.C=C=NC | 179 ± 2 | -58 ± 3 |  |

**CC(C)(N)C1=NN(S)O1.O=C(Cl)C(F)=S**

| product | barrier (kJ/mol) | reaction energy (kJ/mol) | kind |
|---|---|---|---|
| CC(C)(N)C1=NN(SC(=O)C(F)=S)O1.Cl | 110 ± 4 | -26 ± 4 |  |
| CC(C)(N)C1=NN(SS/C(F)=C(/O)Cl)O1 | 177 ± 4 | -46 ± 4 | addition |

**CCSCC(C)=C=C=C=O**

| product | barrier (kJ/mol) | reaction energy (kJ/mol) | kind |
|---|---|---|---|
| C=C(C)C=C=C=O.CC=S | 165 ± 9 | 66 ± 3 |  |
| C=C(C)C#CC(=O)SCC | 180 ± 3 | -67 ± 3 | [1,5] shift of a group |
| CCS/C=C(\C)C1=CC1=O | 277 ± 3 | -11 ± 3 |  |
| CCC1(C)C#CC(=O)SC1 | 320 ± 9 | -6 ± 3 |  |
| CCSCC1=C(C#CO)C1 | 407 ± 3 | 176 ± 3 |  |